Calculated start, saddle point and product (gas phase, no zero-point energy; ±0.7 kcal/mol)

CN[C@@]1(C)C=NOC(=O)[C@@H]1N → CN[C@@]1(C)C(=N)OC(=O)[C@@H]1N

Start (Å)
C -0.19 -2.24 -0.89
N 0.10 -1.60 0.39
C -0.21 -0.18 0.53
C -1.61 0.12 0.01
C -0.14 0.13 2.00
N 0.07 1.27 2.54
O 0.17 2.37 1.63
C 0.51 2.18 0.33
O 0.53 3.13 -0.40
C 0.83 0.77 -0.10
N 0.89 0.70 -1.55
H 0.15 -3.27 -0.82
H 0.27 -1.77 -1.75
H -1.27 -2.27 -1.05
H 1.07 -1.76 0.64
H -1.62 0.05 -1.08
H -2.32 -0.59 0.43
H -1.92 1.13 0.30
H -0.26 -0.68 2.71
H 1.80 0.53 0.36
H 1.73 0.26 -1.86
H 0.88 1.65 -1.92

Saddle point (Å), 62.4 kcal/mol above the start
C -0.35 -2.30 -0.82
N 0.16 -1.58 0.36
C -0.19 -0.17 0.46
C -1.55 0.18 -0.14
C -0.25 0.14 1.92
N -0.08 0.73 2.94
O 0.43 2.50 1.58
C 0.58 2.29 0.34
O 0.48 3.08 -0.60
C 0.92 0.81 -0.05
N 1.02 0.64 -1.48
H 0.09 -3.29 -0.79
H -0.09 -1.81 -1.76
H -1.43 -2.41 -0.75
H 1.17 -1.65 0.37
H -1.46 0.12 -1.22
H -2.32 -0.49 0.21
H -1.80 1.21 0.12
H -0.52 -0.55 2.93
H 1.85 0.54 0.47
H 1.95 0.36 -1.75
H 0.85 1.57 -1.87

Product (Å), -41.2 kcal/mol from the start
C 0.19 -2.26 -0.51
N 0.15 -1.41 0.68
C -0.22 -0.03 0.43
C -1.65 0.07 -0.09
C -0.13 0.73 1.74
N -0.27 0.35 2.93
O 0.16 2.06 1.48
C 0.56 2.19 0.19
O 0.73 3.25 -0.33
C 0.74 0.82 -0.43
N 0.50 0.87 -1.86
H 0.52 -3.25 -0.21
H 0.85 -1.90 -1.30
H -0.81 -2.36 -0.93
H 1.06 -1.43 1.13
H -1.72 -0.32 -1.10
H -2.31 -0.49 0.58
H -1.98 1.11 -0.12
H -0.49 -0.64 2.92
H 1.77 0.51 -0.18
H 1.10 0.24 -2.36
H 0.68 1.81 -2.19

Changing bonds at start, saddle and product (Å; atoms numbered as listed): C5-H19 1.08, 1.25, 1.84; N6-O7 1.43, 2.29, 2.28; C5-O7 2.29, 2.48, 1.38; N6-H19 1.98, 1.35, 1.02


CO[C@@H](C)C[C@H](C)SSC → C/C=C/C(C)SSC.CO (loss of methanol)

Start (Å)
C 0.55 2.05 2.22
O -0.65 1.63 1.59
C -0.67 1.75 0.17
C -0.47 3.18 -0.30
C 0.32 0.80 -0.50
C 0.19 -0.65 -0.06
C 1.40 -1.48 -0.43
S -1.34 -1.29 -0.83
S -1.64 -3.10 0.05
C -0.87 -4.26 -1.11
H 1.42 1.51 1.85
H 0.72 3.12 2.10
H 0.42 1.83 3.28
H -1.68 1.44 -0.09
H 0.56 3.51 -0.16
H -0.70 3.26 -1.36
H -1.13 3.85 0.25
H 0.19 0.87 -1.59
H 1.34 1.13 -0.30
H 0.02 -0.68 1.02
H 1.30 -2.50 -0.08
H 2.29 -1.06 0.03
H 1.55 -1.49 -1.51
H -1.27 -4.11 -2.10
H -1.13 -5.25 -0.75
H 0.21 -4.15 -1.12

Saddle point (Å), 65.1 kcal/mol above the start
C 1.33 3.04 1.91
O 0.60 1.84 1.76
C -0.57 1.56 0.31
C -0.64 2.87 -0.40
C 0.23 0.48 -0.17
C -0.17 -0.93 0.12
C 1.00 -1.90 0.07
S -1.47 -1.35 -1.11
S -2.04 -3.26 -0.67
C -1.00 -4.26 -1.76
H 1.85 3.32 0.99
H 0.65 3.84 2.20
H 2.07 2.91 2.70
H -1.41 1.33 0.95
H 0.28 3.06 -0.95
H -1.45 2.81 -1.12
H -0.84 3.69 0.28
H 0.73 0.65 -1.12
H 0.96 1.00 0.91
H -0.65 -0.99 1.10
H 0.68 -2.92 0.27
H 1.74 -1.61 0.82
H 1.48 -1.86 -0.91
H -1.16 -3.98 -2.80
H -1.30 -5.29 -1.61
H 0.05 -4.15 -1.51

Product (Å), 10.8 kcal/mol from the start
C 2.23 2.41 2.06
O 1.40 1.26 2.17
C -1.04 1.70 -0.06
C -0.76 3.08 -0.55
C -0.41 0.60 -0.50
C -0.71 -0.78 -0.03
C 0.54 -1.60 0.21
S -1.78 -1.48 -1.36
S -2.07 -3.43 -0.84
C -0.76 -4.29 -1.75
H 2.76 2.44 1.10
H 1.66 3.33 2.18
H 2.97 2.34 2.85
H -1.80 1.58 0.70
H 0.03 3.09 -1.29
H -1.66 3.52 -0.99
H -0.47 3.74 0.28
H 0.35 0.69 -1.28
H 0.77 1.29 1.45
H -1.32 -0.74 0.87
H 0.29 -2.62 0.51
H 1.14 -1.14 1.01
H 1.15 -1.64 -0.69
H -0.85 -4.08 -2.81
H -0.93 -5.35 -1.57
H 0.22 -4.01 -1.38

Changing bonds at start, saddle and product (Å; atoms numbered as listed): O2-C3 1.42, 1.89, 3.33; C5-H19 1.09, 1.40, 2.38; O2-H19 2.79, 1.25, 0.96


CC#COC(C)(CCl)SC → CC=C=O.CS/C(C)=C/Cl

Start (Å)
C -2.93 2.12 -0.97
C -2.01 1.04 -0.63
C -1.27 0.14 -0.36
O -0.50 -0.88 -0.05
C 0.93 -0.65 -0.13
C 1.54 -2.00 0.17
C 1.31 -0.10 -1.50
Cl 0.89 -1.22 -2.82
S 1.45 0.65 1.03
C 0.77 0.01 2.56
H -2.92 2.32 -2.04
H -3.95 1.86 -0.69
H -2.66 3.04 -0.45
H 1.24 -2.33 1.16
H 1.20 -2.73 -0.56
H 2.63 -1.93 0.13
H 0.78 0.83 -1.69
H 2.38 0.07 -1.54
H 1.30 -0.88 2.90
H 0.89 0.80 3.30
H -0.29 -0.20 2.44

Saddle point (Å), 30.4 kcal/mol above the start
C -2.50 1.99 -1.73
C -1.77 1.02 -0.91
C -1.58 0.24 0.05
O -1.04 -0.54 0.81
C 1.11 -0.50 0.05
C 1.12 -1.98 0.18
C 0.92 0.17 -1.19
Cl 1.01 -0.81 -2.65
S 1.77 0.54 1.26
C 1.35 -0.29 2.80
H -2.23 1.90 -2.78
H -3.58 1.82 -1.66
H -2.31 3.02 -1.43
H 0.89 -2.29 1.20
H 0.40 -2.42 -0.50
H 2.12 -2.34 -0.09
H -0.23 0.61 -1.16
H 1.50 1.08 -1.32
H 1.94 -1.19 2.94
H 1.58 0.42 3.59
H 0.28 -0.51 2.80

Product (Å), -16.2 kcal/mol from the start
C -3.17 1.69 -1.26
C -1.96 0.80 -1.22
C -1.67 0.04 -0.19
O -1.43 -0.63 0.73
C 1.86 -0.44 -0.06
C 1.68 -1.92 0.08
C 1.67 0.27 -1.18
Cl 1.25 -0.45 -2.70
S 2.48 0.47 1.32
C 1.43 -0.14 2.66
H -3.81 1.44 -2.11
H -3.77 1.59 -0.35
H -2.88 2.74 -1.35
H 0.83 -2.14 0.73
H 1.49 -2.38 -0.89
H 2.57 -2.36 0.52
H -1.28 0.73 -2.05
H 1.78 1.34 -1.22
H 1.61 -1.19 2.85
H 1.72 0.44 3.53
H 0.38 0.03 2.43

Changing bonds at start, saddle and product (Å; atoms numbered as listed): O4-C5 1.45, 2.27, 3.38; C7-H17 1.09, 1.23, 3.10; C2-H17 2.99, 1.61, 1.08